Isomers by computed energy, kcal/mol (gas phase, electronic energies; best shapes found)

| isomer | energy |
|---|---|
| CC[C@H]1O[C@@H](Cl)[C@@]2(C)O[C@@H]12 | 0.0 |
| CC[C@@H](OCCl)[C@H]1CC1=O | 21.2 ± 0.7 |
| C=C1O[C@H]1[C@@H](CC)OCCl | 27.8 ± 0.7 |

| isomer | energy |
|---|---|
| C[C@@H]1CC=P[C@@H]1F | 0.0 |
| F[C@@H]1[C@H]2CCP1C2 | 0.7 ± 0.5 |
| F[C@H]1P[C@@H]2C[C@H]1C2 | 12.1 ± 0.5 |

| isomer | energy |
|---|---|
| CC1CC=CCC1=O | 0.0 |
| C[C@]12C[C@H]1CCC2=O | 6.0 ± 0.3 |
| CC1=C(O)CC=CC1 | 8.0 ± 0.3 |
| CC1=CC[C@H]2C[C@@]12O | 23.0 ± 0.3 |
| C/C=C\CC(C)=C=O | 27.2 ± 0.3 |

| isomer | energy |
|---|---|
| CC1=C(C)CC(=S)C1 | 0.0 |
| CC1=C(C)CC(S)=C1 | 0.8 ± 0.6 |
| CC1=C[C@]2(S)C[C@]12C | 45.7 ± 0.6 |

| isomer | energy |
|---|---|
| C=C(C)N(O)C(=C=S)C1C=C1 | 0.0 |
| CC1=[N+](O)[C-]=C(SC2C=C2)C1 | 14.9 ± 0.8 |
| C=C(C)N(O)C#CSC1C=C1 | 15.9 ± 0.8 |

| isomer | energy |
|---|---|
| CC(C)C1(F)CC1=N | 0.0 |
| CC(C)/C(F)=C1\CN1 | 5.8 ± 0.6 |
| CC(C)[C@]1(F)[C@@H]2CN21 | 6.6 ± 0.6 |